Calculated reaction path (electronic energies, gas phase; from a machine-learned potential, ±2 kJ/mol)

C=CC1CSCS1 → C/C=C\CSC=S

Reactant (Å):
C -0.8 -1.2 -1.3
S -0.9 -1.8 0.4
C -0.9 -0.2 1.2
C -0.5 0.9 0.2
S -1.4 0.5 -1.4
C 0.9 1.1 -0.1
C 1.9 0.2 0.3
H -1.4 -1.8 -1.9
H 0.2 -1.3 -1.7
H -0.1 -0.2 2.0
H -1.9 -0.0 1.6
H -0.9 1.8 0.5
H 1.2 1.9 -0.7
H 1.7 -0.6 0.9
H 2.9 0.4 -0.0

Transition state (Å), 175 kJ/mol above it:
C -0.7 -1.1 -1.1
S -1.0 -1.8 0.5
C -0.9 -0.2 1.3
C -0.5 1.0 0.3
S -1.4 0.4 -1.4
C 0.8 1.1 -0.1
C 1.6 -0.1 -0.3
H -0.7 -1.8 -2.0
H 0.8 -0.7 -1.0
H -0.2 -0.2 2.1
H -1.9 0.0 1.7
H -1.0 1.9 0.6
H 1.1 2.0 -0.5
H 1.6 -0.8 0.5
H 2.5 0.0 -0.8

Product (Å), at 34 kJ/mol:
C -2.4 -1.2 -1.7
S -1.1 -1.7 -0.8
C -0.8 -0.4 0.4
C 0.1 0.7 -0.2
S -3.2 0.2 -1.6
C 1.3 1.0 0.1
C 2.2 0.3 1.2
H -2.7 -1.9 -2.4
H 3.1 -0.0 0.7
H -0.3 -0.8 1.3
H -1.8 0.0 0.7
H -0.4 1.3 -1.0
H 1.8 1.8 -0.4
H 1.7 -0.5 1.6
H 2.5 1.0 2.0

Changing bonds at start, saddle and product (Å; atoms numbered as listed): C1–H9 1.09, 1.59, 6.11; C4–S5 1.82, 1.95, 3.60; C7–H9 2.97, 1.24, 1.09